Easiest reactions found, calculated (gas phase, electronic energies; products apart)

reaction, reaction energy, barrier (kJ/mol)
N/C=C/C=C\c1cccs1 >> N[C@H]1C=CC=C2SC=C[C@H]21  18 ± 3  140 ± 3
N/C=C/C=C\c1cccs1 >> NC=C=C/C=C1\CC=CS1  148 ± 3  224 ± 3
N/C=C/C=C\c1cccs1 >> NC1/C=C\C=C=C/C=C\S1  177 ± 3  230 ± 3
N/C=C/C=C\c1cccs1 >> N[C@H]1C=CC=C2SC=C[C@@H]21  19 ± 3  231 ± 9
CO[Si@H](Br)[C@@H](C#CS)CS >> CO[SiH](Br)C(S)=C=CCS  -15 ± 3  172 ± 3
CO[Si@H](Br)[C@@H](C#CS)CS >> C=S.CO[SiH](Br)C=C=CS  107 ± 3  184 ± 3
CO[Si@H](Br)[C@@H](C#CS)CS >> CO[Si@H](Br)[C@@H](C=C=S)CS  -42 ± 3  194 ± 3
CO[Si@H](Br)[C@@H](C#CS)CS >> CO[Si@H](Br)[C@@H]1CS[C@H]1[C]S  117 ± 3  204 ± 9
CO[Si@H](Br)[C@@H](C#CS)CS >> CO[Si@H](Br)C1=CCS[C@H]1S  -133 ± 3  235 ± 3
CO[Si@H](Br)[C@@H](C#CS)CS >> CO[SiH](Br)SCCC#CS  -55 ± 3  294 ± 3
CO[Si@H](Br)[C@@H](C#CS)CS >> C=S.CO[SiH](Br)CC#CS  111 ± 3  343 ± 3